Lowest calculated barriers found (gas phase, no zero-point energy; relative to the pair in contact; products in contact; from a machine-learned potential)

{"reactant": "COc1ccc(C=[N+]=[N-])cc1.[N-]=[N+]=[N-]", "reactions_ev": [{"product": "COc1ccc(/C=N/N=[N-])cc1.N#N", "barrier": 1.69, "reaction_energy": -0.63, "error": 0.04, "type": "substitution at carbon"}]}


{"reactant": "C=C(C)C=[N+]=[N-].[O-]O", "reactions_ev": [{"product": "C=C([CH2-])/C=N\\N=O.O", "barrier": 0.24, "reaction_energy": -1.54, "error": 0.02}]}


{"reactant": "[BH4-].[N-]=[N+]=CC1CC1", "reactions_ev": [{"product": "[BH3-]N/N=C/C1CC1", "barrier": 0.84, "reaction_energy": -1.65, "error": 0.02, "type": "addition"}, {"product": "N#N.[BH3-]CC1CC1", "barrier": 1.31, "reaction_energy": -2.91, "error": 0.02}, {"product": "[BH3-]C(N=N)C1CC1", "barrier": 1.72, "reaction_energy": -1.03, "error": 0.02, "type": "addition"}]}


{"reactant": "[Br-].[N-]=[N+]=CC(=O)O", "reactions_ev": [{"product": "N=[N+]=C=C([O-])O.[Br-]", "barrier": 1.84, "reaction_energy": 1.14, "error": 0.02, "type": "hydrogen shift, carried by another molecule"}]}


{"reactant": "[CH2-]C#N.[N-]=[N+]=CCCO", "reactions_ev": [{"product": "CC#N.[N-]=[N+]=CCC[O-]", "barrier": 0.11, "reaction_energy": -0.03, "error": 0.03, "type": "hydrogen transfer between molecules"}, {"product": "N#CC[N-]/N=C/CCO", "barrier": 0.53, "reaction_energy": -0.66, "error": 0.03, "type": "addition"}, {"product": "C=[C-]/N=C\\CCO.N#N", "barrier": 1.77, "reaction_energy": -0.72, "error": 0.03, "type": "substitution at carbon"}]}


{"reactant": "[Cl-].[N-]=[N+]=CC1CO1", "reactions_ev": [{"product": "N#N.[O-]C/C=C\\Cl", "barrier": 1.45, "reaction_energy": -0.88, "error": 0.02}]}


{"reactant": "[Cl-].[N-]=[N+]=Cc1ccc(N)cc1", "reactions_ev": [{"product": "[Cl-].[NH-][N+]#Cc1ccc(N)cc1", "barrier": 1.74, "reaction_energy": 0.92, "error": 0.03, "type": "hydrogen shift, carried by another molecule"}, {"product": "N#N.Nc1ccc([CH-]Cl)cc1", "barrier": 1.83, "reaction_energy": 0.12, "error": 0.03, "type": "substitution at carbon"}, {"product": "[N-]=[N+]([CH-]Cl)c1ccc(N)cc1", "barrier": 4.94, "reaction_energy": 3.29, "error": 0.09}]}


{"reactant": "CC(=O)C=[N+]=[N-].C[S-]", "reactions_ev": [{"product": "CC([O-])=C=[N+]=[N-].CS", "barrier": 0.26, "reaction_energy": 0.2, "error": 0.02, "type": "hydrogen transfer between molecules"}, {"product": "C/C([O-])=C\\N=N.C=S", "barrier": 0.54, "reaction_energy": 0.47, "error": 0.02, "type": "hydrogen transfer between molecules"}, {"product": "CS/N=N\\C=C(/C)[O-]", "barrier": 3.22, "reaction_energy": -0.46, "error": 0.02, "type": "addition"}]}